[1,4] hydrogen shift: 12 computed examples (gas phase, electronic energies; closed-shell steps only; ±0.6 kcal/mol)

(reaction energy; kcal/mol)
C=C(C)C(=C=C=O)N(C)O>>C=C(C)/C(C=C=O)=[N+](\C)[O-]  -7
COC#CN(C)S>>COC=C=[N+](C)[S-]  -9
CN=C=C(O)S>>C[NH+]=C=C([O-])S  -1
CC/C(=C\NO)ON>>CCC(/C=[NH+]\[O-])ON  -3
C=C1CCN1NC>>C[N-][N+]1=C(C)CC1  +9
CCN=C=C=C(CO)C[SiH3]>>C/C=N\[C]/C=C(\CO)C[SiH3]  +5
CCC(C)(C)N=C=NNC>>CCC(C)(C)NC#[N+][N-]C  +21
C=C(NC)C1=N[SiH2]NC1>>CN/C(C)=C1/C=[NH+][SiH2][N-]1  +12
C=C(N)/C(C)=N/CO>>C=C([N-]CO)C(C)=[NH2+]  +28
COC/C(C)=C/NN>>COCC(C)/C=[NH+]/[NH-]  +12
C/C(=C(\F)NN)C(C)Cl>>C[C@H](/C(F)=[NH+]/[NH-])[C@@H](C)Cl  +18
C[SiH2][SiH]1N=C(N)C(S)=C1Br>>C[SiH2][SiH]1NC(=[NH2+])C([S-])=C1Br  -2